Calculated reaction energies (electronic energies, gas phase; reactants and products apart; closed-shell steps only)

reaction, reaction energy (kcal/mol)
NCC(F)(Br)ON -> Br.N/C=C(\F)ON | 24.4 ± 0.5
NCC(F)(Br)ON -> NBr.NCC(=O)F | -17.3 ± 0.5
NCC(F)(Br)ON -> NOC(N)(F)CBr | -8.3 ± 0.5
NCC(F)(Br)ON -> Br.NCC1(F)NO1 | 17.7 ± 0.5
C=C(CCC)COC(=S)C#N -> C=C.C=C(C)COC(=S)C#N | 25.3 ± 0.8
C=C(CCC)COC(=S)C#N -> CCCC1=COC(C#N)SC1 | -8.5 ± 0.8
C=C(CCC)COC(=S)C#N -> C=C(C=O)CCC.N#CC=S | 15.8 ± 0.8
C=C(CCC)COC(=S)C#N -> C=C(C=O)CCC.N=C=C=S | 48.9 ± 2.1
C=C(CCC)COC(=S)C#N -> CC[C@@H]1C[C@@H]1COC(=S)C#N | 5.8 ± 0.8
N=CP/C(S)=C1/CC1=O -> [NH2+]=CPC(=S)C1=C([O-])C1 | 2.6 ± 0.6
N=CP/C(S)=C1/CC1=O -> C=C1C(=O)[PH](C=N)=C1S | 1.2 ± 0.6
N=CP/C(S)=C1/CC1=O -> N=C/P=C(\S)C1=C(O)C1 | 6.2 ± 0.7
N=CP/C(S)=C1/CC1=O -> N/C=P/C(S)=C1/CC1=O | -9.2 ± 0.6
O=C=NC=C=CO -> C#CC(O)OC#N | 25.1 ± 0.5
O=C=NC=C=CO -> O=C=N/C=C/C=O | -27.1 ± 0.5
O=C=NC=C=CO -> O=C=N/C=C\C=O | -26.2 ± 0.5
O=C=NC=C=CO -> C#CC=O.N=C=O | 11.3 ± 0.5
O=C=NC=C=CO -> C#C/C=N\C(=O)O | -2.1 ± 0.5
O=C=NC=C=CO -> O=C1N=C=CC1O | 40.7 ± 0.5
C=C(C)[C@@]1(C)CC(=S)[C@H]1C -> C/C=C1/CC(C)=C(C)CS1 | -19.4 ± 0.7
C=C(C)[C@@]1(C)CC(=S)[C@H]1C -> C=CC(C)(CC=S)C(=C)C | 5.7 ± 0.7
COCC(C)N(C)CN -> C=N.CNC(C)COC | 16.4 ± 0.6
COCC(C)N(C)CN -> C=NC(C)COC.CN | 14.6 ± 0.6
COCC(C)N(C)CN -> C=O.CC(C)N(C)CN | 8.3 ± 0.6
B1C=C=CN=C1.C#CCNNC -> C#CC1C=C(CNNC)BC=N1 | -53.3 ± 0.8
C=CC(=C)F.NCOC1=NC1 -> NCOC12CC(F)=CCN1C2 | -36.6 ± 0.8
C=CC(=C)F.NCOC1=NC1 -> C=C(F)[C@@H](C)[C@@]1(OCN)C=N1 | -16.7 ± 0.8
C=CC(=C)F.NCOC1=NC1 -> C=C[C@@](C)(F)[C@@]1(OCN)C=N1 | -16.5 ± 0.8
C=CC(=C)F.NCOC1=NC1 -> C=C(F)C(C)NCOC1=NC1 | -14.5 ± 0.8
C=C1SC1SC.CCC=C=S -> C/C=C/C(=S)[C@@]1(C)S[C@H]1SC | -40.3 ± 0.8
CC1N=C(N)S1.N=C1C=CC1Br -> C[C@@H]1SC(=N)N1[C@@H]1C[C@@H](Br)C1=N | -24.8 ± 0.8
CC1N=C(N)S1.N=C1C=CC1Br -> C[C@@H]1S[C@]2(N)NC3=C[C@@H]([C@H]3Br)N12 | 40.9 ± 0.8
C#CC1=NN(C)O1.CC(=S)CC#N -> CC(=S)C=C=N/C=C/C1=NN(C)O1 | -22.5 ± 0.9
C1CCC2(C1)CCN2 -> C=C.N=C1CCCC1 | 8.9 ± 0.6
C1CCC2(C1)CCN2 -> C=C1CCCC1.C=N | 14.7 ± 0.6
C1CCC2(C1)CCN2 -> NCCC1=CCCC1 | -10.3 ± 0.6
C1CCC2(C1)CCN2 -> CCCCC1=NCC1 | 7.3 ± 0.6